Computed reactions, easiest found (gas phase, electronic energies; products in contact; closed-shell steps only; ±0.03 eV)

reactant: C=C1[C@H](C(C)C)N[C@@H]1C
product: CC(C)[C@@H]1N2[C@H](C)[C@]12C
barrier: 3.36 eV
reaction energy: +0.48 eV

reactant: C=C1[C@H](C(C)C)N[C@@H]1C
product: C=CNC(C=C)C(C)C
barrier: 3.66 eV
reaction energy: -0.09 eV

reactant: C#CC1NCNCC1=C
product: C#CC(NC=N)C(=C)C
barrier: 2.56 eV
reaction energy: -0.17 eV

reactant: C#CC1NCNCC1=C
product: C=C1CN2CNC1C2=C
barrier: 2.58 eV
reaction energy: -0.58 eV

reactant: C#CC1NCNCC1=C
product: C#CC(N=C)C(=C)CN
barrier: 2.65 eV
reaction energy: +0.52 eV

reactant: C#CC1NCNCC1=C
product: C#CC(N)C(=C)CN=C
barrier: 2.70 eV
reaction energy: +0.48 eV

reactant: C#CC1NCNCC1=C
product: C#CCNCNC=C=C
barrier: 2.91 eV
reaction energy: +1.31 eV

reactant: C#CC1NCNCC1=C
product: C#C[C@@H]1NCN2C[C@@]12C
barrier: 3.57 eV
reaction energy: +0.29 eV

reactant: C=CCC[N+]#N
product: N#N.[CH2+]C1CC1
barrier: 0.21 eV
reaction energy: -0.41 eV

reactant: C=CCC[N+]#N
product: N#N.[CH2+]/C=C\C
barrier: 0.66 eV
reaction energy: -0.68 eV

reactant: C=CCC[N+]#N
product: C=CCN=[N+]=C
barrier: 1.63 eV
reaction energy: +1.36 eV